Lowest calculated barriers found (gas phase, no zero-point energy; relative to separate molecules; products apart, ions in contact; closed-shell steps only; machine-learned potential)

reaction, barrier, reaction energy (kJ/mol)
CSC=S.ClC1C=CNC1>>CSCS[C@H]1C=NC[C@@H]1Cl,116 ± 3,-74 ± 3
CSC=S.ClC1C=CNC1>>CS[C@H](S)[C@@H]1C=C(Cl)CN1,161 ± 3,-44 ± 3
CSC=S.ClC1C=CNC1>>CS[C@H](S)[C@@H]1NC=C[C@H]1Cl,277 ± 3,-60 ± 3
CC1=C=NCC1OC[SiH3]>>CC1=CC[N+]#C1.[O-]C[SiH3],110 ± 9,82 ± 9
C/C=C\C[C@H](O)[C@@H](C)O>>C=CCC.CC(O)C=O,194 ± 2,65 ± 2
C/C=C\C[C@H](O)[C@@H](C)O>>CC[C@@H]1C[C@@H]([C@@H](C)O)O1,297 ± 2,29 ± 2
C/C=C\C[C@H](O)[C@@H](C)O>>C[C@@H](O)[C@@H]1CC[C@@H](C)O1,313 ± 2,-55 ± 2
C/C=C\C[C@H](O)[C@@H](C)O>>C/C=C\C/C(O)=C/C.O,319 ± 2,46 ± 2
C/C=C\C[C@H](O)[C@@H](C)O>>C/C=C\C/C=C(/C)O.O,322 ± 2,37 ± 2
C/C=C\C[C@H](O)[C@@H](C)O>>C/C=C\C.CC(O)C=O,371 ± 2,59 ± 2
CN/N=C(\C#N)OC>>C/N=N/C(=C=N)OC,221 ± 2,141 ± 2
CN/N=C(\C#N)OC>>CNN(C)C(=O)C#N,236 ± 2,-64 ± 2
CN/N=C(\C#N)OC>>C[N-]/[NH+]=C(\C#N)OC,309 ± 3,120 ± 2
CN/N=C(\C#N)OC>>CN=C=C(N=N)OC,347 ± 2,153 ± 2
CN1CC1(Cl)Br>>C/N=C(\Cl)CBr,200 ± 9,-112 ± 2
CN1CC1(Cl)Br>>C/N=C(/Br)CCl,222 ± 9,-80 ± 2
CN1CC1(Cl)Br>>CN1C=C1Br.Cl,254 ± 2,234 ± 2
CN1CC1(Cl)Br>>C=NC(C)(Cl)Br,258 ± 9,-85 ± 2
CN1CC1(Cl)Br>>C[NH+]1C=C1Cl.[Br-],266 ± 2,183 ± 2
CN1CC1(Cl)Br>>C=C(Br)N(C)Cl,271 ± 2,37 ± 2
CC(=S)SSP(F)C1CC1>>C=C(S)SSP(F)C1CC1,251 ± 3,40 ± 3
CC(=S)SSP(F)C1CC1>>C=C=S.FP(SS)C1CC1,271 ± 3,145 ± 3
CC(=S)SSP(F)C1CC1>>CC(=S)SP(F)SC1CC1,272 ± 3,-12 ± 3
CC(=S)SSP(F)C1CC1>>C/C=C/P(F)SSC(C)=S,281 ± 9,-29 ± 3
CC(=S)SSP(F)C1CC1>>C=CCP(F)SSC(C)=S,284 ± 3,-17 ± 3
CC(=S)SSP(F)C1CC1>>CC1(S)SSP(F)C12CC2,290 ± 3,-36 ± 3
CC(=S)SSP(F)C1CC1>>CC(=S)SC1CC1.FP=S,309 ± 3,53 ± 3
CC(=S)SSP(F)C1CC1>>CC(=S)SS.FP=C1CC1,315 ± 3,195 ± 3
CC1=C(CC=N)C(C)CC1>>C#N.C=C1[C@@H](C)CC[C@H]1C,186 ± 3,58 ± 3
CC1=C(CC=N)C(C)CC1>>C.CC1=CCC=C1CC=N,334 ± 3,72 ± 3
CC1=C(CC=N)C(C)CC1>>C[C@]12CC[C@@]1(C)[C@H]2CC=N,345 ± 9,126 ± 3
CC1=C(CC=N)C(C)CC1>>C[C@H]1CC[C@@H](C)[C@@]12CC=N2,378 ± 3,51 ± 3
CC1=C(CC=N)C(C)CC1>>C=C(C)C(CC=N)=C(C)C,399 ± 3,77 ± 3
CC(=O)NC#N>>C/C(O)=N\C#N,171 ± 2,19 ± 2
CC(=O)NC#N>>CC(=N)OC#N,245 ± 2,94 ± 2
CC(=O)NC#N>>C=C=O.N=C=N,280 ± 2,161 ± 2
CC(=O)NC#N>>C=C(O)NC#N,306 ± 2,93 ± 2
CC(=O)NC#N>>C.N#CN=C=O,354 ± 2,77 ± 2